Easiest reactions found, calculated (electronic energies, gas phase; products apart; from a machine-learned potential)

CC1=CC(=S)NCC1
- CC1=CC(S)=NCC1: barrier 38.0 ± 0.6 kcal/mol   ΔE = 11.9 ± 0.6 kcal/mol  ([1,3] hydrogen shift)
- CC1=CC[NH2+]C([S-])=C1: barrier 60.0 ± 0.6 kcal/mol   ΔE = 31.1 ± 0.6 kcal/mol  (hydrogen shift)
- CC1=C=C(S)NCC1: barrier 67.2 ± 0.6 kcal/mol   ΔE = 55.6 ± 0.6 kcal/mol  ([1,3] hydrogen shift)
- C=[NH+]/C([S-])=C\C(=C)C: barrier 69.8 ± 0.6 kcal/mol   ΔE = 60.7 ± 0.6 kcal/mol  (ring opening)
- C=C1C=C(S)NCC1: barrier 71.3 ± 0.6 kcal/mol   ΔE = 17.0 ± 0.6 kcal/mol  ([1,5] hydrogen shift)
- CC1=CCNC(S)=C1: barrier 80.5 ± 0.6 kcal/mol   ΔE = 18.6 ± 0.6 kcal/mol  ([1,5] hydrogen shift)
- C/C(=C/C=S)CC=N: barrier 84.6 ± 0.6 kcal/mol   ΔE = 31.3 ± 0.6 kcal/mol
- C=NC(=S)C=C(C)C: barrier 114.4 ± 0.6 kcal/mol   ΔE = 31.1 ± 0.6 kcal/mol


C=C(S)[Si](C)(CC)CC
- C=CS[Si](C)(CC)CC: barrier 52.2 ± 2.1 kcal/mol   ΔE = -13.5 ± 0.6 kcal/mol
- CC[Si](C)(CC)C(C)=S: barrier 56.9 ± 0.6 kcal/mol   ΔE = -1.1 ± 0.6 kcal/mol  ([1,3] hydrogen shift)
- C.C=C(S)/[Si](=C/C)CC: barrier 95.2 ± 0.7 kcal/mol   ΔE = 50.2 ± 0.6 kcal/mol  (loss of methane)
- C=C(S)/[Si](C)=C\C.CC: barrier 96.5 ± 0.6 kcal/mol   ΔE = 50.8 ± 0.6 kcal/mol  (loss of ethane)